Loss of hydrogen fluoride, calculated (gas phase, no zero-point energy; relative to the pair in contact; products in contact; machine-learned potential, ±0.5 kcal/mol)

(reaction energy, barrier; kcal/mol)
- CC#[O+].NCCF → C1C[NH2+]1.C=C=O.F: 2.7, 27.0
- FCC(F)(F)F.O=N[O-] → F.FC=C(F)F.O=N[O-]: 14.4, 49.5
- CC(=O)NCF.[Br-] → C=NC(C)=O.F.[Br-]: 13.9, 48.1
- CC(C)(C)CF.[OH3+] → CC[C+](C)C.F.O: -10.0, 8.0
- CC#[O+].OCF → C=C=O.C=[OH+].F: 30.3, 39.9
- OCF.[C-]#N → C=O.F.[C-]#N: 1.1, 12.5